Computed reactions, easiest found (electronic energies, gas phase; products apart; machine-learned potential)

C=C(F)/C(=C/F)C(C)CO
  C=C(F)/C(=C/C)CF.C=O   ΔE 18.4 ± 0.7 kcal/mol, activation energy 50.3 ± 0.7 kcal/mol  (loss of formaldehyde)
  C/C(F)=C1/[C@H](C)CO[C@@H]1F   ΔE -20.9 ± 0.7 kcal/mol, activation energy 64.8 ± 0.7 kcal/mol
  C=CCO.CC(F)=C=CF   ΔE 43.4 ± 0.7 kcal/mol, activation energy 72.8 ± 0.7 kcal/mol
  C[C@@H]1COC[C@H](F)/C1=C/F   ΔE -10.5 ± 0.7 kcal/mol, activation energy 76.6 ± 0.8 kcal/mol
  C=C(F)[C@@]1(CF)OC[C@@H]1C   ΔE 7.8 ± 0.7 kcal/mol, activation energy 77.4 ± 0.7 kcal/mol
  C[C@@H]1COC[C@@H](F)/C1=C/F   ΔE -10.0 ± 0.7 kcal/mol, activation energy 77.5 ± 0.8 kcal/mol
  C[C@@H]1CC[C@](O)(F)/C1=C/F   ΔE -25.9 ± 0.7 kcal/mol, activation energy 93.9 ± 2.1 kcal/mol